Computed reactions and their energies (electronic energies, gas phase; reactants and products apart; closed-shell steps only; ±3 kJ/mol)

reactant: B[C@H](O)[C@@H](O)/C(C)=N\C
product: BC(O)C=O.C/C=N/C
reaction energy: 60 kJ/mol

reactant: CN/N=C1/OCSNC1OC
product: CN/N=C1\C=NSCO1.CO
reaction energy: 40 kJ/mol

reactant: CC(=N)C(S)SN(N)[SiH3]
product: CC(=N)C(S)SN[SiH2]N
reaction energy: -219 kJ/mol

reactant: CC(=N)C(S)SN(N)[SiH3]
product: CC(=N)C=S.NN([SiH3])S
reaction energy: 107 kJ/mol

reactant: CC(=N)C(S)SN(N)[SiH3]
product: C[C@H]1N[SiH2]N(N)S[C@@H]1S
reaction energy: -130 kJ/mol

reactant: CC(=N)C(S)SN(N)[SiH3]
product: C=C(N)C(S)SN(N)[SiH3]
reaction energy: 19 kJ/mol

reactant: CC(=N)C(S)SN(N)[SiH3]
product: CC(=N)C(S)[SH+]N([NH-])[SiH3]
reaction energy: 283 kJ/mol

reactant: C[C@H](N)[C@H](C)NCN
product: C=N[C@@H](C)[C@H](C)N.N
reaction energy: 45 kJ/mol

reactant: C[C@H](N)[C@H](C)NCN
product: C=N.C[C@H](N)[C@H](C)N
reaction energy: 71 kJ/mol

reactant: C[C@H](N)[C@H](C)NCN
product: C=CC(C)NCN.N
reaction energy: 73 kJ/mol

reactant: C[C@H](N)[C@H](C)NCN
product: C=CC(C)N.NCN
reaction energy: 81 kJ/mol

reactant: C[C@H](N)[C@H](C)NCN
product: CC=N.CCNCN
reaction energy: 81 kJ/mol

reactant: C#CCC(C)O.C/N=C(/C)C=N
product: CN[C@](C)(C=N)C=C=C[C@@H](C)O
reaction energy: -66 kJ/mol

reactant: C#CCC(C)O.C/N=C(/C)C=N
product: C=N[C@](C)(C=N)C(=C)C[C@@H](C)O
reaction energy: -129 kJ/mol

reactant: CC1=NNCC1C
product: CC1=C(C)[N-][NH2+]C1
reaction energy: 169 kJ/mol

reactant: CC1=NNCC1C
product: CC(=N)C(C)C=N
reaction energy: -20 kJ/mol

reactant: CC1=NNCC1C
product: CC1=[NH+][N-]CC1C
reaction energy: 110 kJ/mol

reactant: CC1=NNCC1C
product: C.CC1=CCN=N1
reaction energy: 80 kJ/mol

reactant: CC1=NNCC1C
product: C=C(C)C(C)N=N
reaction energy: 94 kJ/mol

reactant: CC1=NNCC1C
product: C[C@H]1CN=N[C@@H]1C
reaction energy: 17 kJ/mol

reactant: C=[N+](C(C)C)[B-](C)(C)/C=N/C
product: CC(C)N1C[N+](C)=C[B-]1(C)C
reaction energy: -2 kJ/mol

reactant: CC=C=C(C#N)SCC
product: C/C=C\C(=S)C#N.C=C
reaction energy: 57 kJ/mol

reactant: CC=C=C(C#N)SCC
product: C/C=C/C(=S)C#N.C=C
reaction energy: 40 kJ/mol

reactant: CC=C=C(C#N)SCC
product: CC=S.CCC#CC#N
reaction energy: 87 kJ/mol

reactant: CC=C=C(C#N)SCC
product: CC=C=C=C=N.CC=S
reaction energy: 218 kJ/mol

reactant: CC=C=C(C#N)SCC
product: C=C/C=C(\C#N)SCC
reaction energy: -68 kJ/mol

reactant: OCC1=CC=CC1Cl
product: OCC1C=CC=C1Cl
reaction energy: -4 kJ/mol

reactant: OCC1=CC=CC1Cl
product: OCC1(Cl)C=CC=C1
reaction energy: -4 kJ/mol

reactant: OCC1=CC=CC1Cl
product: OCC1=C(Cl)CC=C1
reaction energy: -12 kJ/mol

reactant: OCC1=CC=CC1Cl
product: OCC1=CC(Cl)C=C1
reaction energy: 2 kJ/mol

reactant: OCC1=CC=CC1Cl
product: O/C=C1\C=CCC1Cl
reaction energy: -21 kJ/mol

reactant: CCC1=C(C)N(C)C1CC
product: CC/C=C(CC)/C(C)=N/C
reaction energy: -54 kJ/mol

reactant: CCC1=C(C)N(C)C1CC
product: CC/C=C(CC)\C(C)=N\C
reaction energy: -40 kJ/mol

reactant: BCN(C)CF.C#CN=C=C
product: C=CN=C=CBCN(C)CF
reaction energy: -293 kJ/mol

reactant: CO[C@]1(Cl)BN(C)O[C@H]1O
product: COC(Cl)(BN(C)O)C=O
reaction energy: 40 kJ/mol